[1,5] hydrogen shift: 15 computed examples (gas phase, electronic energies; closed-shell steps only; machine-learned potential, ±0.6 kcal/mol)

(reaction energy; kcal/mol)
- C=C1CC(F)/C1=C/N → CC1=C(C=N)C(F)C1: -1.0
- CO/C=C(\O)N=C=N → COC/C(O)=N\C#N: -13.9
- C=C(CC)/N=C(\S)CC → CCC(=S)/N=C(\C)CC: -6.3
- C=C(F)C(O)=C=N → C/C(F)=C(\O)C#N: -28.9
- CCC(C)C(=S)S/C(C)=N/C → CC/C(C)=C(\[S-])S/C(C)=[NH+]/C: 7.8
- C/N=C1\C(=C\N)C1C(C)=O → C=NC1=C(CN)C1C(C)=O: 12.5
- OC1N=CC/C1=C/S → OC1[NH+]=CC/C1=C/[S-]: 25.5
- CC1=C=NC(C)C=C1 → Cc1ccc(C)nc1: -74.9
- COC1=NCC(O)=C1C → COC1=C(C)C(O)C=N1: 19.4
- CC(C)=C(O)/C=N/CO → CC(C)/C(O)=C/N=C\O: -7.8
- CC1=C(C)COCC(S)=C1 → CC1=CC(S)=COCC1C: -5.2
- COC1=NCC(O)=C1C → COC1=C(C)C(=O)CN1: -1.4
- C=NC1=NC(=S)C(C)(C)N1 → C=NC1=NC(C)(C)C(S)=N1: 7.2
- CCC(/N=C(\C)O)=C(F)F → C=C(O)/N=C(/CC)C(F)F: 6.9
- C=C/C(C)=C\POC → C/C=C(C)\C=P\OC: -7.2